Substituent effects on [R]CN=C=S with cyclopentadiene (addition), calculated (gas phase, electronic energies; relative to separate molecules; lowest routes found; from a machine-learned potential, ±0.8 kcal/mol)

R = fluoromethyl: C1=CCC=C1.FCCN=C=S → FC/C=N\C(=S)C1CC=CC1

barrier, reaction energy (kcal/mol)
R = 4-aminophenyl, 34.9, -10.4
R = amino, 36.8, -20.5
R = fluoromethyl, 39.1, -4.5
R = ethyl, 37.4, -6.0
R = mercapto, 36.1, -12.3